Calculated reactions, lowest barriers found (gas phase, electronic energies; products apart; from a machine-learned potential)

CC(C)C1=CCC1

| product | reaction energy (kJ/mol) | barrier (kJ/mol) | kind |
|---|---|---|---|
| C=CC(=C)C(C)C | -34 ± 1 | 154 ± 2 | ring opening |
| CCC=C=C(C)C | 10 ± 1 | 431 ± 1 |  |

* * *

C=CC1C=C(c2cccs2)C1

| product | reaction energy (kJ/mol) | barrier (kJ/mol) | kind |
|---|---|---|---|
| C=C/C=C\C(=C)c1cccs1 | -34 ± 3 | 156 ± 3 | ring opening |
| C1=C[C@@H]2C[C@H]3[C@H]4CC(=C2S1)[C@H]43 | 213 ± 3 | 279 ± 3 |  |
| C1=C(c2cccs2)[C@@H]2CC[C@H]12 | 20 ± 3 | 305 ± 3 |  |

* * *

C[Si](C)(C)C1=CC(c2ccccc2)C1

| product | reaction energy (kJ/mol) | barrier (kJ/mol) | kind |
|---|---|---|---|
| C=C(/C=C/c1ccccc1)[Si](C)(C)C | -47 ± 4 | 123 ± 4 | ring opening |

* * *

NCC1C=CC1

| product | reaction energy (kJ/mol) | barrier (kJ/mol) | kind |
|---|---|---|---|
| C=C/C=C/CN | -50 ± 2 | 143 ± 2 | ring opening |
| C=C/C=C\CN | -43 ± 2 | 154 ± 2 | ring opening |
| C1=CCC1.C=N | 96 ± 2 | 231 ± 2 |  |
| N[C@@H]1[C@H]2CC[C@@H]12 | 13 ± 2 | 286 ± 2 |  |
| C1C[C@@H]2NC[C@H]12 | 28 ± 2 | 310 ± 2 |  |